Calculated barriers (gas phase, electronic energies; closed-shell steps only; machine-learned potential)

# CCC#C[C@H]1S[C@@H]1OC
* CCC#C/C=C(\S)OC, barrier 49.2 ± 2.1 kcal/mol
* CCC1=C=CC(OC)S1, barrier 53.6 ± 0.7 kcal/mol
* CCC#C/C(S)=C/OC, barrier 54.5 ± 2.1 kcal/mol
* CC=C=C=CC(S)OC, barrier 54.5 ± 0.6 kcal/mol

---

# CC1=C=CCCC1Br
* Br.CC1=C=CCC=C1, barrier 46.8 ± 2.2 kcal/mol
* C=CBr.C=CC#CC, barrier 49.1 ± 0.6 kcal/mol
* C#C/C(C)=C\Br.C=C, barrier 52.7 ± 0.6 kcal/mol
* C[C@H]1C2=CCC[C@@]21Br, barrier 54.5 ± 0.6 kcal/mol

---

# CSC/C(C=N)=C(\C)N=O
* CSCC(=C=N)/C(C)=N\O, barrier 29.5 ± 0.8 kcal/mol
* C=[S+]CC(=C\N)/C(C)=N/[O-], barrier 47.6 ± 2.1 kcal/mol
* CC1(N=O)CSC/C1=C/N, barrier 58.3 ± 0.7 kcal/mol

---

# CCC(/C(O)=C\O)C(C)C
* CCC(C(=O)CO)C(C)C, barrier 57.4 ± 0.4 kcal/mol
* CC/C(=C(/O)C=O)C(C)C.[H][H], barrier 63.8 ± 0.4 kcal/mol
* CC.CC(C)/C=C(\O)C=O, barrier 64.7 ± 0.4 kcal/mol
* CC/C=C(/O)C=O.CCC, barrier 71.2 ± 0.4 kcal/mol
* CC.CC(C)/C=C(/O)C=O, barrier 74.2 ± 0.4 kcal/mol
* CCCC(C)C.O=C=CO, barrier 94.7 ± 0.4 kcal/mol
* C.C/C=C(CC)\C(O)=C/O, barrier 110.9 ± 0.4 kcal/mol

---

# CCO[C@H]1OO[C@]1(C)Br
* CC(=O)Br.CCOC=O, barrier 28.0 ± 2.1 kcal/mol
* Br.C=C1OOC1OCC, barrier 42.7 ± 0.6 kcal/mol

---

# N[C@H]1N[C@@H]1N=S
* N/C=[NH+]\C=N/[S-], barrier 5.7 ± 2.0 kcal/mol
* N/C=N/C=N\S, barrier 5.8 ± 2.0 kcal/mol
* N/C=[NH+]\C=N\[S-], barrier 17.3 ± 2.0 kcal/mol